Computed reactions and their energies (electronic energies, gas phase; products apart; closed-shell steps only; machine-learned potential, ±0.6 kcal/mol)

reaction, reaction energy (kcal/mol)
C/C(=N\O)C(F)(F)F -> C/C(=[NH+]\[O-])C(F)(F)F | +10.0
C/C(=N\O)C(F)(F)F -> C=C([N-][OH2+])C(F)(F)F | +65.5
C/C(=N\O)C(F)(F)F -> CC(N=O)C(F)(F)F | +15.9
C/C(=N\O)C(F)(F)F -> C=C(N=O)C(F)(F)F.[H][H] | +55.3
C/C(=N\O)C(F)(F)F -> CC1(F)N(O)C1(F)F | +37.9
C/C(=N\O)C(F)(F)F -> C.[O-][N+]#CC(F)(F)F | +39.8
C/C(=N\O)C(F)(F)F -> CC(N=O)=C(F)F.F | +40.8
C/C(=N\O)C(F)(F)F -> CO.N#CC(F)(F)F | -0.1
C#CC/C(CC(F)(F)F)=N\O -> C=C1CC(CC(F)(F)F)=NO1 | -28.1
C#CC/C(CC(F)(F)F)=N\O -> C=C1CC1(CC(F)(F)F)N=O | +18.4
C#CC/C(CC(F)(F)F)=N\O -> C#CC/C(=C/C(F)(F)F)NO | +15.3
C#CC/C(CC(F)(F)F)=N\O -> C=C=C.ON=C=CC(F)(F)F | +45.4
C#CC/C(CC(F)(F)F)=N\O -> C#CCC(CC(F)(F)F)N=O | +18.3
C/C(=N\O)C(C)C -> C/C(=[NH+]\[O-])C(C)C | +11.1
C/C(=N\O)C(C)C -> CC(C)=C(C)NO | +15.4
C/C(=N\O)C(C)C -> C.CC(C)C#[N+][O-] | +30.2